Calculated barriers for different R in [R]C1C=COC=C1 (retro-[4+2] cycloaddition) (gas phase, no zero-point energy; closed-shell steps only; lowest routes found)

R = carboxy: O=C(O)C1C=COC=C1 → C#C.O=C/C=C/C(=O)O

barrier, kcal/mol
C#CC1C=COC=C1 → C#C.C#C/C=C/C=O: 69.4 ± 0.4
COC(=O)C1C=COC=C1 → C#C.COC(=O)/C=C/C=O: 73.1 ± 0.5
C1=CC(Oc2ccccc2)C=CO1 → C#C.O=C/C=C/Oc1ccccc1: 75.0 ± 0.6
CCC1C=COC=C1 → C#C.CC/C=C/C=O: 71.5 ± 0.4
CC1C=COC=C1 → C#C.C/C=C/C=O: 71.3 ± 0.3
CC(=O)C1C=COC=C1 → C#C.CC(=O)/C=C/C=O: 72.7 ± 0.4
OC1C=COC=C1 → C#C.O=C/C=C/O: 70.9 ± 0.3
N#CCC1C=COC=C1 → C#C.N#CC/C=C/C=O: 75.2 ± 0.6
N#CC1C=COC=C1 → C#C.N#C/C=C/C=O: 71.5 ± 0.6
O=CC1C=COC=C1 → C#C.O=C/C=C/C=O: 72.0 ± 0.4
O=C(O)C1C=COC=C1 → C#C.O=C/C=C/C(=O)O: 72.1 ± 0.4
FC(F)(F)OC1C=COC=C1 → C#C.O=C/C=C/OC(F)(F)F: 75.0 ± 0.8
C#CCC1C=COC=C1 → C#C.C#CC/C=C/C=O: 72.4 ± 0.4
COC1C=COC=C1 → C#C.CO/C=C/C=O: 69.8 ± 0.3
COCC1C=COC=C1 → C#C.COC/C=C/C=O: 72.3 ± 0.4
Fc1ccc(C2C=COC=C2)cc1 → C#C.O=C/C=C/c1ccc(F)cc1: 69.7 ± 0.9
C1=CC(c2ccccc2)C=CO1 → C#C.O=C/C=C/c1ccccc1: 69.5 ± 0.5
SC1C=COC=C1 → C#C.O=C/C=C/S: 73.2 ± 0.5
NC1C=COC=C1 → C#C.N/C=C/C=O: 67.8 ± 0.5
FC1C=COC=C1 → C#C.O=C/C=C/F: 75.8 ± 0.5
C1=CC(c2cccs2)C=CO1 → C#C.O=C/C=C/c1cccs1: 69.6 ± 0.8
C1=COC=CC1 → C#C.C=CC=O: 72.4 ± 0.3
C1=CC(c2ccncc2)C=CO1 → C#C.O=C/C=C/c1ccncc1: 70.3 ± 0.9